Calculated relative energies of isomers, kcal/mol (electronic energies, gas phase; best shapes found; from a machine-learned potential, ±0.6 kcal/mol)

isomer,energy
CC1CN(C(C)C)C=N[SiH2]1,0.0
CC(C)N1CC([SiH3])CC1=N,13.2
CC([SiH3])CN(C#N)C(C)C,27.2
CC(C)N1CC(C)([SiH3])C1=N,30.4

isomer,energy
Bn1nc[nH]c1=O,0.0
Bn1[nH]cnc1=O,13.4
B/N=N/CN=C=O,41.7
[BH2-]1OC2=NCN=[N+]12,43.5
B=NN1CN1C=O,89.4

isomer,energy
C/C=C(\C=O)C(C)Cl,0.0
C=C[C@@H](C=O)[C@H](C)Cl,5.2
C=C/C(CO)=C(/C)Cl,12.5
C=C[C@@]1([C@H](C)Cl)CO1,23.9
C=C=C(CO)C(C)Cl,25.8
C=C[C-]([O+]=C)C(C)Cl,60.2

isomer,energy
CCc1cc(C)n(C)c1,0.0
C=C/C=C(\C=N\C)CC,31.2
CCC1=CN(C)[C@@H]2C[C@H]12,33.3
CCC1=CCC=[N+](C)[CH-]1,40.4

isomer,energy
CC(O)C(=N)C#N,0.0
CC(=N)C(=N)C=O,5.0
C=C(N)C(=N)C=O,7.1
N=C1CC(O)C1=N,21.9
N=C=C(N)CC=O,24.3
N=C1C[C@@H]2O[C@]12N,37.6
N#CC(=N)C[CH-][OH2+],79.5

isomer,energy
CC(C)=C(F)CCC#N,0.0
C=C1C[C@@H]2CC[C@@]1(F)N2,2.5
C=C(C)C1(F)CCC=N1,4.2
CC1(C)N2C=CCC21F,20.6
C[C@@]12C[C@H]3CC[C@]1(F)N32,23.3